Calculated reaction energies (electronic energies, gas phase; reactants and products apart; machine-learned potential)

CC#CC=[C:1]=C[O:2][CH2:3][CH3:4]>>CC#C/C=[CH:1]\C=[O:2].[CH2:3]=[CH2:4]
broken O2–C3, C4–H5; formed C1–H5
reaction energy -6.5 ± 0.4 kcal/mol

CC#C[CH:1]=C=[CH:2][O:3][CH2:4]C>>CC#C[CH2:1]C#[CH:2].C[CH:4]=[O:3]
broken C2–O3, C4–H5; formed C1–H5
reaction energy 9.6 ± 0.4 kcal/mol

CC#CC=[C:1]=[CH:2]OCC>>CC#C/C=[CH:1]\[C:2]OCC
broken C2–H3; formed C1–H3
reaction energy 31.9 ± 0.4 kcal/mol

CCO[CH:2]=C=CC#[C:1]C>>CCO[C:2]#CC=C=[CH:1]C
broken C2–H3; formed C1–H3
reaction energy 9.4 ± 0.4 kcal/mol

C=C1C2=[C:1]1C2=O.O=C(O)NC=[CH2:2]>>C=C1C2=C([O-])[C:1]12[CH2:2]/C=[NH+]\C(=O)O
formed C1–C2
reaction energy -2.2 ± 2.2 kcal/mol

C=CNC(=[O:3])[OH:4].O=C1C2=C1[C:2]2=[CH2:1]>>C=CNC([O:3][C:2]1([CH3:1])C2=C1C2=O)=[O:4]
broken O4–H5; formed C1–H5, C2–O3
reaction energy -19.3 ± 0.9 kcal/mol

C=CNC(=O)[OH:3].O=C1C2=C1[C:2]2=[CH2:1]>>C=CNC(=O)[O:3][CH2:1][CH:2]1C2=C1C2=O
broken O3–H4; formed C1–O3, C2–H4
reaction energy -16.1 ± 0.8 kcal/mol

OCC(=[CH2:1])[O:2][C:3]1(C#[N:4])CC1>>OCC([CH2:1][N:4]=C=[C:3]1CC1)=[O:2]
broken O2–C3; formed C1–N4
reaction energy 18.5 ± 0.7 kcal/mol

N#C[C:3]1([O:2]C(CO)=[CH2:1])[CH2:4][CH2:5]1>>N#C[C:3](=[CH2:4])[CH2:5][CH2:1]C(CO)=[O:2]
broken O2–C3, C4–C5; formed C1–C5
reaction energy -32.1 ± 0.7 kcal/mol

N#C[C:3]1([O:2]C(CO)=[CH2:1])C[CH2:4]1>>N#C[C:3]1=[CH:4]C1.OCC([CH3:1])=[O:2]
broken O2–C3, C4–H5; formed C1–H5
reaction energy 25.0 ± 0.7 kcal/mol

O[CH2:2]C(OC1([C:3]#[N:4])CC1)=[CH2:1]>>O/[CH:2]=C1/OC2(CC2)[C:3](=[NH:4])[CH2:1]1
broken C2–H5; formed C1–C3, N4–H5
reaction energy -3.1 ± 0.7 kcal/mol

C=[C:1](OC1(C#N)CC1)[CH2:2][OH:3]>>C=[CH:1]OC1(C#N)CC1.[CH2:2]=[O:3]
broken C1–C2, O3–H4; formed C1–H4
reaction energy 22.9 ± 0.7 kcal/mol